Easiest reactions found, calculated (gas phase, electronic energies; products apart; closed-shell steps only)

**C/N=C/C(=C=O)NOC**

| product | reaction energy (kcal/mol) | barrier (kcal/mol) | kind |
|---|---|---|---|
| C/N=C/C(=N)C=O.C=O | -29.4 ± 0.7 | 24.8 ± 0.7 | loss of formaldehyde |
| C/N=C/C(C=O)=N\OC | -13.2 ± 0.6 | 55.3 ± 0.6 | [1,3] hydrogen shift |

* * *

**C=C1CCC=N/C1=C\O**

| product | reaction energy (kcal/mol) | barrier (kcal/mol) | kind |
|---|---|---|---|
| C=C1CC=CN=C1CO | 5.3 ± 0.6 | 70.6 ± 0.7 | [1,5] hydrogen shift |

* * *

**C[C@]12CNCO[C@@]1(C)C2**

| product | reaction energy (kcal/mol) | barrier (kcal/mol) | kind |
|---|---|---|---|
| C=NC[C@]1(C)C[C@]1(C)O | 8.2 ± 0.6 | 59.0 ± 0.6 |  |
| C=NCC(C)(C)C(C)=O | -11.7 ± 0.6 | 62.0 ± 0.6 |  |
| C=C1CNCOC(C)C1 | -5.2 ± 0.6 | 69.0 ± 2.1 |  |
| C=C1CC1(C)CNCO | 23.8 ± 0.6 | 74.1 ± 0.6 |  |
| C=C1OCNCC1(C)C | -9.7 ± 0.6 | 79.7 ± 0.6 |  |
| C[C@@H]1C[C@@]1(C)CNC=O | -16.0 ± 0.6 | 99.9 ± 2.1 |  |
| C=NCO[C@@]1(C)C[C@@H]1C | 18.7 ± 0.6 | 113.6 ± 0.6 |  |

* * *

**C=C(OC(C)(C)C)C1CO1**

| product | reaction energy (kcal/mol) | barrier (kcal/mol) | kind |
|---|---|---|---|
| C=C(C)C.CC(=O)C1CO1 | 3.4 ± 0.4 | 42.0 ± 0.5 |  |
| C=C(CC=O)OC(C)(C)C | -21.0 ± 0.4 | 55.0 ± 2.0 |  |
| C=C(C)C.C=C(O)C1CO1 | 12.7 ± 0.4 | 59.6 ± 0.4 |  |
| C=C(OC(C)(C)C)C(C)=O | -27.5 ± 0.4 | 65.2 ± 2.1 |  |
| C/C(=C\C=O)OC(C)(C)C | -29.2 ± 0.4 | 65.7 ± 2.0 |  |